Calculated barriers (electronic energies, gas phase; relative to separate molecules; closed-shell steps only)

reactant: CC1(C)COC1(C)C
product: C=O.CC(C)=C(C)C
barrier: 59.8 ± 0.3 kcal/mol

reactant: CC1(C)COC1(C)C
product: C=C(C)C(C)(C)CO
barrier: 62.0 ± 0.3 kcal/mol

reactant: CC1(C)COC1(C)C
product: C=C(C)C.CC(C)=O
barrier: 66.3 ± 0.4 kcal/mol

---

reactant: C[C@@H]1C(=S)[C@@H]1Br.SN1COCS1
product: CC1C(S)=C1Br.[S-][NH+]1COCS1
barrier: 30.1 ± 0.8 kcal/mol

reactant: C[C@@H]1C(=S)[C@@H]1Br.SN1COCS1
product: CC1[C-]([SH+]SN2COCS2)C1Br
barrier: 40.6 ± 0.8 kcal/mol